Loss of acetylene, calculated barrier (electronic energies, gas phase; closed-shell steps only; machine-learned potential, ±0.7 kcal/mol)

(barrier; kcal/mol)
C=C[C@@](O)(C(=S)Cl)[C@@H](C)O | C#C.CC(O)/C(O)=C(\S)Cl | 64.4
C#CC(S)(/N=C1\CN1C)OC | C#C.COC(=S)/N=C1\CN1C | 70.1
C=C[C@@H]1N=C(Cl)C(=O)[C@@H]1C | C#C.C[C@@H]1C=N[C@@H](Cl)C1=O | 75.6
C=COC(COCC)SC | C#C.CCOCC(O)SC | 82.2